Calculated reaction path (gas phase, no zero-point energy; ±0.02 eV)

C=C1CCC(BC)O1 → BC.C=C1CC=CO1

Start (Å)
C -1.165 -0.859 -2.475
C -0.997 -0.462 -1.216
C -1.723 -0.925 0.018
C -0.747 -0.550 1.131
C -0.111 0.725 0.548
B 1.291 0.983 1.184
C 2.623 0.779 0.416
O -0.059 0.474 -0.870
H -0.582 -0.431 -3.276
H -1.898 -1.615 -2.701
H -2.652 -0.362 0.132
H -1.965 -1.983 -0.025
H -1.221 -0.371 2.093
H 0.003 -1.334 1.250
H -0.800 1.561 0.722
H 1.286 1.334 2.329
H 2.941 1.785 0.108
H 3.431 0.395 1.039
H 2.521 0.190 -0.492

Saddle point (Å), 1.39 eV above the start
C -0.761 -0.361 -2.520
C -0.790 -0.025 -1.235
C -1.272 -0.845 -0.058
C -0.916 0.030 1.116
C -0.386 1.216 0.603
B 0.889 0.289 1.377
C 1.995 -0.097 0.291
O -0.350 1.202 -0.797
H -0.376 0.322 -3.261
H -1.128 -1.326 -2.829
H -2.355 -0.974 -0.088
H -0.810 -1.829 -0.027
H -1.434 -0.030 2.058
H 0.383 -0.765 1.807
H -0.477 2.200 1.026
H 1.115 0.909 2.373
H 2.371 0.785 -0.228
H 2.840 -0.580 0.783
H 1.636 -0.786 -0.475

Product (Å), 1.07 eV from the start
C -0.782 -0.309 -2.585
C -0.840 0.007 -1.299
C -1.337 -0.781 -0.109
C -1.074 0.183 1.017
C -0.569 1.307 0.479
B 1.036 -0.052 1.627
C 1.985 -0.150 0.369
O -0.387 1.256 -0.863
H -0.384 0.385 -3.308
H -1.131 -1.274 -2.915
H -2.397 -1.017 -0.202
H -0.790 -1.716 0.011
H -1.422 0.083 2.028
H 0.625 -1.078 2.094
H -0.299 2.239 0.943
H 1.155 0.856 2.399
H 2.215 0.798 -0.113
H 2.931 -0.557 0.743
H 1.640 -0.847 -0.398

Bond lengths, start to saddle to product (Å; atoms in order): C4–H14 1.09, 1.67, 2.37; C5–B6 1.56, 1.76, 2.40; B6–H14 2.65, 1.25, 1.20